Calculated reactions and barriers (electronic energies, gas phase; products apart; closed-shell steps only)

reactant: CC(C)=C(F)[C:1](=O)[CH:2](C)[CH2:3]N
product: C/[CH:2]=[CH:3]/N.CC(C)=C(F)[CH:1]=O
bonds: broken C1–C2, C3–H4; formed C1–H4
barrier: 266 ± 3 kJ/mol
reaction energy: 103 ± 3 kJ/mol

reactant: CC(=C(F)C(C(C)CN)=[O:2])[CH3:1]
product: CC(/C(F)=C(/C(C)CN)[OH:2])=[CH2:1]
bonds: broken C1–H3; formed O2–H3
barrier: 300 ± 3 kJ/mol
reaction energy: 40 ± 3 kJ/mol

reactant: CC([CH3:1])=[C:2](F)[C:3](C(C)CN)=[O:4]
product: CC(=[CH2:1])[C@@:2]1(F)[C@H:3]([C@@H](C)CN)[O:4]1
bonds: broken C1–H5; formed C2–O4, C3–H5
barrier: 336 ± 9 kJ/mol
reaction energy: 82 ± 3 kJ/mol

reactant: CC(=C(F)[C:2](=O)[CH:3](C)CN)[CH3:1]
product: CC(C(F)=[C:2]=O)=[CH2:1].C[CH2:3]CN
bonds: broken C1–H4, C2–C3; formed C3–H4
barrier: 394 ± 3 kJ/mol
reaction energy: 175 ± 3 kJ/mol

reactant: CC(C)=C(F)C(=O)[CH:1](C)[CH2:2][NH2:3]
product: CC(C)=C(F)C(=O)[CH2:1]C.[CH2:2]=[NH:3]
bonds: broken C1–C2, N3–H4; formed C1–H4
barrier: 418 ± 3 kJ/mol
reaction energy: 89 ± 3 kJ/mol


reactant: C[P:2](C)N1C[CH2:1]1
product: C[PH:2]1(C)N2C[CH:1]21
bonds: broken C1–H3; formed C1–P2, P2–H3
barrier: 287 ± 2 kJ/mol
reaction energy: 185 ± 2 kJ/mol

reactant: C[P:3](N1[CH2:1][CH2:2]1)[CH3:4]
product: C[P:3]1N([CH2:1][CH3:4])[CH2:2]1
bonds: broken C1–C2, P3–C4; formed C1–C4, C2–P3
barrier: 438 ± 2 kJ/mol
reaction energy: -9 ± 2 kJ/mol


reactant: Nc1ccc(C2C[N:1]2C(=O)[NH2:2])cc1
product: Nc1ccc(C2C[NH+:1]2C([O-])=[NH:2])cc1
bonds: broken N2–H3; formed N1–H3
barrier: 199 ± 4 kJ/mol
reaction energy: 106 ± 4 kJ/mol

reactant: NC([N:2]1[CH2:1][CH:3]1c1ccc(N)cc1)=[O:4]
product: N/C(=[N:2]/[C:3](c1ccc(N)cc1)=[CH2:1])[OH:4]
bonds: broken C1–N2, C3–H5; formed O4–H5
barrier: 247 ± 9 kJ/mol
reaction energy: -22 ± 4 kJ/mol

reactant: NC(=O)N1CC1c1ccc([NH2:2])[cH:1]c1
product: NC(=O)N1CC1C1=C[CH2:1]C(=[NH:2])C=C1
bonds: broken N2–H3; formed C1–H3
barrier: 381 ± 4 kJ/mol
reaction energy: 113 ± 4 kJ/mol


reactant: C([CH2:3]C1CN1[c:1]1cccc[cH:2]1)#[CH:4]
product: C1=[CH:3][C@H]2CN2[C@@H:1]2C=CC=C[C@H:2]2[CH:4]=1
bonds: broken C3–H5; formed C1–H5, C2–C4
barrier: 272 ± 4 kJ/mol
reaction energy: 144 ± 4 kJ/mol

reactant: C#CCC1[CH2:1][N:2]1c1ccccc1
product: C#CCC1[CH-:1][NH+:2]1c1ccccc1
bonds: broken C1–H3; formed N2–H3
barrier: 280 ± 4 kJ/mol
reaction energy: 222 ± 4 kJ/mol


reactant: C[C:2](C)(C#[CH:1])[CH:3](C)[CH3:4]
product: C[C:2](C)=C=[CH2:1].C[CH:3]=[CH2:4]
bonds: broken C2–C3, C4–H5; formed C1–H5
barrier: 255 ± 1 kJ/mol
reaction energy: 93 ± 1 kJ/mol

reactant: CC(C)[C:3](C)([C:2]#[CH:1])[CH3:4]
product: CC(C)[C:3]1(C)[CH:1]=[C:2]1[CH3:4]
bonds: broken C3–C4; formed C1–C3, C2–C4
barrier: 359 ± 8 kJ/mol
reaction energy: 66 ± 1 kJ/mol

reactant: C[C:3](C)([C:2]#[CH:1])[CH:4](C)C
product: C[C:3]1(C)[CH:1]=[C:2]1[CH:4](C)C
bonds: broken C3–C4; formed C1–C3, C2–C4
barrier: 365 ± 8 kJ/mol
reaction energy: 63 ± 1 kJ/mol

reactant: CC(C(C)(C)[C:2]#[CH:1])[CH3:3]
product: CC1C(C)(C)[C:2](=[CH2:1])[CH2:3]1
bonds: broken C3–H4; formed C1–H4, C2–C3
barrier: 366 ± 8 kJ/mol
reaction energy: -41 ± 1 kJ/mol

reactant: C#[C:1][C:2](C)(C(C)C)[CH3:3]
product: C#[CH:1].CC(C)[C:2](C)=[CH2:3]
bonds: broken C1–C2, C3–H4; formed C1–H4
barrier: 416 ± 2 kJ/mol
reaction energy: 113 ± 1 kJ/mol

reactant: CC(C)([C:2]#[CH:1])[CH:3](C)C
product: CC1(C)[C:2](=[CH2:1])[C:3]1(C)C
bonds: broken C3–H4; formed C1–H4, C2–C3
barrier: 422 ± 1 kJ/mol
reaction energy: 14 ± 1 kJ/mol


reactant: C=[C:1]=[CH:2]C(CN)/[CH:3]=C/[CH3:4]
product: C=[CH:1][C@@H:2]1C(CN)[C@H:3]1C=[CH2:4]
bonds: broken C4–H5; formed C1–H5, C2–C3
barrier: 270 ± 3 kJ/mol
reaction energy: -14 ± 3 kJ/mol

reactant: C/[CH:4]=C/[CH:3](C=[C:2]=[CH2:1])CN
product: C[CH:4]1C=[C:3](CN)C=[CH:2][CH2:1]1
bonds: broken C3–H5; formed C1–C4, C2–H5
barrier: 365 ± 9 kJ/mol
reaction energy: -150 ± 3 kJ/mol